Loss of acetone, calculated (gas phase, electronic energies; products apart; closed-shell steps only)

barrier, reaction energy in eV
C=C(C)OC(C)(CC)C[SiH3] | C/C=C(\C)C[SiH3].CC(C)=O | 1.73 ± 0.03 | -0.02 ± 0.03
C=C(C)OC(C)(CC)C[SiH3] | CC(C)=O.CC/C(C)=C/[SiH3] | 1.65 ± 0.03 | -0.03 ± 0.03
C=C(C)O[C@]1(N)C[C@H]1C | CC(C)=O.CC1=C(N)C1 | 2.45 ± 0.03 | +1.22 ± 0.03
C=CC(C)OC(C)C | C/C=C/C.CC(C)=O | 1.95 ± 0.01 | -0.03 ± 0.01
CC(=O)CC1CN1 | C1=NC1.CC(C)=O | 4.53 ± 0.02 | +1.39 ± 0.02
C=C(C)OC(C)(CC)C[SiH3] | CC(C)=O.CC/C(C)=C\[SiH3] | 1.68 ± 0.03 | -0.02 ± 0.03